Isomers, calculated energies in kcal/mol (gas phase, electronic energies; best shapes found; ±0.6 kcal/mol)

C[C@H]1CC[C@H](N)OC1 < CCC(C)COC=N < CC(CO)CCC=N
0.0, 3.7, 6.5